Loss of methane, calculated barrier and reaction energy (electronic energies, gas phase; products apart; closed-shell steps only; from a machine-learned potential)

(barrier, reaction energy; kcal/mol)
C/C=N/C(=N)C(C)/C=C\S | C.C/C=N/C(=N)/C=C/C=S | 64.4 ± 0.7 | 14.8 ± 0.7
CC/C=C(\NC)C(F)/C=N\C | C.C=C/C(=N/C)C(F)/C=N\C | 70.3 ± 0.8 | 19.9 ± 0.8
CC1=CCC(C)=C(N=O)C1C | C.Cc1ccc(C)c(N=O)c1 | 71.1 ± 0.8 | -8.9 ± 0.8
CNC(C)P(C)O | C.CNC(C)P=O | 73.4 ± 0.5 | 21.3 ± 0.5
CC/C=C1\CCB1O | C.C=CC1=CCB1O | 76.3 ± 2.1 | 15.9 ± 0.6
C=NNC(C)(S)CCC | C.C=NNC(=S)CCC | 83.8 ± 2.1 | 3.4 ± 0.6
C[C@@H](N)C(C)(C)[C@@H](C)[SiH3] | C.CC([SiH3])C(C)(C)C=N | 86.8 ± 2.1 | 14.8 ± 0.6
C/C(O)=N\SN(C)C=S | C.CN(C=S)SN=C=O | 91.2 ± 0.7 | 9.3 ± 0.6
C[SiH](C)CC(C)(O)CCl | C.C[SiH](C)CC(=O)CCl | 91.8 ± 0.6 | 9.0 ± 0.6
CC[C@@]1(C)NC[C@H](O)O1 | C.CCC1=NCC(O)O1 | 94.6 ± 0.6 | 6.8 ± 0.6
COCN(C)C(C)=N | C.COCN(C)C#N | 106.6 ± 0.6 | 16.1 ± 0.6
CC/C(=N/C)C(C)(C)F | C.C=C(F)/C(CC)=N\C | 117.9 ± 0.6 | 21.9 ± 0.6